Calculated reaction energies (electronic energies, gas phase; products apart; from a machine-learned potential, ±0.6 kcal/mol)

C=C(CCC)C(C)=S

| product | reaction energy (kcal/mol) |
|---|---|
| CCCC1=C(C)SC1 | +1.6 |
| C=C(S)C(=C)CCC | +5.3 |


CPC1=CNC1O

| product | reaction energy (kcal/mol) |
|---|---|
| CP/C(C=N)=C\O | -21.4 |
| CP/C(C=O)=C/N | -32.5 |


CC(C)(O)[SiH2]C(=O)O

| product | reaction energy (kcal/mol) |
|---|---|
| CC(C)(O)[SiH2]O.[C-]#[O+] | -15.0 |
| CC1(C)OC(=O)[SiH2]1.O | +19.7 |
| CC(C)(O)[SiH]1OC1=O.[H][H] | +31.0 |
| CC(C)(O)[SiH]=C(O)O | +39.6 |
| CC(C)(O)[SiH]=C=O.O | +41.0 |